Computed reactions and their energies (gas phase, electronic energies; products apart; closed-shell steps only; ±0.03 eV)

# C/C=C(\N)C(=N)N(C)C

| product | reaction energy (eV) |
|---|---|
| CCC(=N)C(=N)N(C)C | -0.02 |

# NCS/C(O)=N/CN=O

| product | reaction energy (eV) |
|---|---|
| C=N.O=NCNC(O)=S | 0.40 |
| O=C=NCN=O.[NH3+]C[S-] | 1.12 |
| NCSC(=O)NCN=O | -0.77 |
| C=N.O=NC/N=C(\O)S | 1.05 |

# C[C@@H]1C2=N[C@]21Cl

| product | reaction energy (eV) |
|---|---|
| [C-]#[N+]/C(Cl)=C/C | -1.91 |
| CC=C=N[C]Cl | -0.18 |

# C=C1C[C@@H](CO)CC[C@H]1C

| product | reaction energy (eV) |
|---|---|
| C[C@@H]1CC[C@@H]2CO[C@@]1(C)C2 | -0.53 |
| C[C@@H]1CC[C@@H]2COC[C@@H]1C2 | 2.04 |

# C[C@@H]1OC[C@@H]2[C@@H](Cl)[C@@H]21

| product | reaction energy (eV) |
|---|---|
| C[C@@H]1OCC=C[C@H]1Cl | -0.45 |

# CB(O)C(C#N)C(C)=C=O

| product | reaction energy (eV) |
|---|---|
| CB(O)N=C=CC(C)=C=O | 0.29 |
| CB1OC(=O)[C@@H](C)[C@H]1C#N | -1.15 |
| CB1OC(O)=C(C)C1C#N | -0.32 |
| CB(O)O[C]/C(C)=C\C#N | 0.96 |
| C/[B-](O)=C(/C#[NH+])C(C)=C=O | 0.76 |

# B[C@@]12OC[C@@H]1N(N)[C@@H]2CF

| product | reaction energy (eV) |
|---|---|
| [NH2+]=NC1[BH2-]/C(=C/CF)OC1 | -1.15 |

# C[C@@]1(O)C(=O)C(=O)[C@H]1CN

| product | reaction energy (eV) |
|---|---|
| CC(=O)C(CN)C(O)=C=O | -0.03 |
| CC(O)(/C=C/N)C(=O)C=O | -0.24 |
| C[C@@]1(O)C(=O)NC[C@@H]1C=O | -1.63 |
| C[C@H](O)[C@@H]1CNC(=O)C1=O | -1.51 |